Calculated reactions, lowest barriers found (gas phase, electronic energies; relative to the pair in contact; products in contact; ±0.8 kcal/mol)

{"reactant": "C=[N+]([O-])[O-].Clc1ccccn1", "reactions_kcal_mol": [{"product": "C=[N+]([O-])Oc1ccccn1.[Cl-]", "barrier": 26, "reaction_energy": -8, "type": "substitution at carbon"}, {"product": "C[N+](=O)[O-].ClC1=C=CC=C[N-]1", "barrier": 30, "reaction_energy": 27, "type": "hydrogen transfer between molecules"}, {"product": "C[N+](=O)[O-].Clc1c[c-]ccn1", "barrier": 30, "reaction_energy": 29, "type": "hydrogen transfer between molecules"}]}